Calculated reactions (electronic energies, gas phase; machine-learned potential)

# C#CC(=O)NOC=C=CCl

| product | barrier (kJ/mol) | kind |
|---|---|---|
| C#CC1=NOC(/C=C/Cl)O1 | 137 ± 3 |  |
| C#CC(=N)O/C(C=O)=C/Cl | 179 ± 9 | [3,3] sigmatropic shift |
| C#C/C(O)=N\OC=C=CCl | 184 ± 3 | [1,3] hydrogen shift |
| C#CC(=O)N=O.C#CCCl | 243 ± 3 |  |